Addition, calculated (electronic energies, gas phase; relative to separate molecules; closed-shell steps only; machine-learned potential)

barrier, reaction energy in kcal/mol
F.O=C=CCO>>O=C(F)CCO  31.4 ± 0.4  -33.2 ± 0.4
C=CC=C.N#CCCC=C=O>>C=CCCOC#CCCC#N  49.8 ± 0.8  +17.2 ± 0.8
CBC.O=C=CCCl>>CBCC(=O)CCCl  53.1 ± 0.6  -30.5 ± 0.6
BC.O=C=CCCl>>CBO/C=C\CCl  5.9 ± 0.5  -59.3 ± 0.5
CC=C=O.N>>C/C=C(/N)O  24.4 ± 0.3  -14.4 ± 0.3
CC(=C=O)Cc1ccccc1.P>>CC(=C=O)CC1=CC=CCC1P  58.3 ± 2.2  +8.7 ± 0.9
C=P.O=C=CCCCl>>CPOC#CCCCl  30.4 ± 0.6  -5.4 ± 0.6
Fc1cnc(Cl)[nH]1.NC1=C2CC12S>>F[C@]1(NC2=C3C[C@@]32S)CN=C(Cl)N1  49.6 ± 0.9  -14.4 ± 0.9
C#CCC(C)=C=O.O>>C#CCC(C)=C(O)O  33.9 ± 0.3  -15.1 ± 0.3
CC(=C=O)c1cccs1.P>>CC(=C=O)C1(P)C=CCS1  43.7 ± 0.7  -0.9 ± 0.7
CC(=O)O.NCCC=C=O>>CC(=O)O/C(O)=C/CCN  9.0 ± 0.7  -13.1 ± 0.7
C/C(=C/S)ON.NSOC(=O)O>>C/C(=C/SC(O)(O)OSN)ON  29.1 ± 0.8  +4.0 ± 0.8
BO.COc1ccc(CC=C=O)cc1>>BOC(C=O)Cc1ccc(OC)cc1  71.8 ± 1.0  -14.8 ± 1.0
CONC1CC1.O/C=C\O>>CON(C(O)CO)C1CC1  55.9 ± 0.8  -21.9 ± 0.7
C=CO.O=C=CCO>>O=CC/C(O)=C/CO  13.2 ± 0.3  -27.9 ± 0.3